Calculated relative energies of isomers, kcal/mol (electronic energies, gas phase; best shapes found; ±0.8 kcal/mol)

isomer,energy
C/N=C/C1=C(C)C(C)SCC1,0.0
C=C1/C(=C\NC)CCSC1C,5.7
C/C=C(C)/C(=C\NC)CC=S,24.5
C=C=C(/C=N/C)CCSCC,35.5